Ring opening: 6 computed examples (gas phase, no zero-point energy; closed-shell steps only; ±0.6 kcal/mol)

barrier, reaction energy in kcal/mol
C=CC1C=C(C#CC)N1O[SiH3]>>C=C/C=C/C(C#CC)=N/O[SiH3]  16.1  -27.1
C[C@H](F)O[C@@H]1C=CO1>>CC(F)O/C=C\C=O  28.3  -24.2
BrC1=CC=C2NC2S1>>S=C(Br)/C=C\C1=CN1  38.2  26.9
C[C@H]1C=C[C@@]1(C)OCN>>C/C=C\C=C(/C)OCN  38.3  -15.4
CC1CN=C(Cl)C(Cl)=N1>>C=N/C(Cl)=C(Cl)\N=C\C  47.2  23.3
C[C@H]1[C@@H]2[C@H](O[SiH2]S)N21>>C/C=[N+]1\[CH-]C1O[SiH2]S  56.3  31.6